Isomers by computed energy, kcal/mol (electronic energies, gas phase; best shapes found; from a machine-learned potential, ±0.6 kcal/mol)

| isomer | energy |
|---|---|
| C[C@]12COC(=S)[C@@]1(C)S2 | 0.0 |
| CC1=C(C)C(=S=S)OC1 | 6.9 |
| CC12CO[C-]3[S+](S1)C32C | 54.8 |

| isomer | energy |
|---|---|
| C#C[C@]1(C)CNP2OCC[C@H]21 | 0.0 |
| C=C1[C@@]2(CC=O)PNC[C@@]12C | 26.1 |
| C#C[C@]1(C)CNP[C@H]1CC=O | 27.0 |
| C=C1N2C[C@]1(C)[C@H](CC=O)P2 | 32.8 |
| C#C[C@]1(C)CNP[C@H]1/C=C/O | 36.4 |
| C=C=C(C)C(CC=O)PN=C | 45.4 |

| isomer | energy |
|---|---|
| CNC(=S)C(C)=S | 0.0 |
| C/N=C(\S)C(C)=S | 11.3 |
| C=N/C(S)=C(\C)S | 18.7 |
| C/N=C1\SC1(C)S | 22.0 |
| CN1C(=S)C1(C)S | 31.8 |

| isomer | energy |
|---|---|
| C=C1CCCC1OC/C=C\O | 0.0 |
| C=C(C)/C(=C\C)OC/C=C\O | 11.6 |
| C=CC(OC/C=C\O)C(=C)C | 15.1 |
| C=C[C@]1(OC/C=C\O)C[C@@H]1C | 26.1 |